Partners for COC1CO1: lowest calculated barriers found (electronic energies, gas phase; relative to the pair in contact; products in contact; from a machine-learned potential, ±0.5 kcal/mol)

| partner | products | barrier (kcal/mol) | reaction energy (kcal/mol) |
|---|---|---|---|
| methaniminium | C/[O+]=C/COCN | 5 | 1 |
| fluoride | COC([O-])CF | 8 | -20 |
| methoxide | CO.CO[C-]1CO1 | 9 | 9 |
| methanethiolate | COC([O-])CSC | 12 | -23 |
| borohydride | B.COC(C)[O-] | 17 | -7 |